Easiest reactions found, calculated (gas phase, electronic energies; products apart; closed-shell steps only)

Start: C=COC(CF)(ON)OC#N
* C=COC(=O)CF.NN=C=O, barrier 49.4 ± 2.1 kcal/mol, ΔE = -30.1 ± 0.8 kcal/mol
* CC=O.N#CO/C(=C\F)ON, barrier 61.9 ± 0.8 kcal/mol, ΔE = 21.6 ± 0.8 kcal/mol  (loss of acetaldehyde)
* N#COC(=O)CF.NCC=O, barrier 62.0 ± 2.2 kcal/mol, ΔE = -38.5 ± 0.8 kcal/mol
* CC=O.N#CO/C(=C/F)ON, barrier 63.5 ± 0.8 kcal/mol, ΔE = 22.3 ± 0.8 kcal/mol  (loss of acetaldehyde)
* N#CO[C@@]1(CF)O[C@@H](CN)O1, barrier 72.7 ± 2.1 kcal/mol, ΔE = -36.1 ± 0.8 kcal/mol
* C=C1OC(CF)(ON)OC1=N, barrier 80.7 ± 0.8 kcal/mol, ΔE = -28.0 ± 0.8 kcal/mol
* N#COC1(CF)OCCNO1, barrier 99.2 ± 0.9 kcal/mol, ΔE = -14.3 ± 0.8 kcal/mol

Start: CC1=NS[C@H]2C[C@@]12Cl
* CC1=C(Cl)CC=S=N1, barrier 18.1 ± 0.6 kcal/mol, ΔE = 14.0 ± 0.6 kcal/mol  (ring opening)
* C=C1C(C)=NSC1Cl, barrier 34.9 ± 0.6 kcal/mol, ΔE = -7.8 ± 0.6 kcal/mol
* CC1=NSCC=C1Cl, barrier 42.5 ± 2.1 kcal/mol, ΔE = -5.8 ± 0.6 kcal/mol
* CC1=NSC=C(Cl)C1, barrier 44.6 ± 0.7 kcal/mol, ΔE = -8.7 ± 0.6 kcal/mol
* C=C1NS[C@H]2C[C@@]12Cl, barrier 72.3 ± 0.6 kcal/mol, ΔE = 16.4 ± 0.6 kcal/mol  ([1,3] hydrogen shift)